Calculated reactions, lowest barriers found (gas phase, electronic energies; reactants and products apart; closed-shell steps only)

# CCPNC(F)(CC)C[SiH3]
- CC/C(F)=C/[SiH3].CCPN: barrier 3.13 ± 0.03 eV; ΔE 0.96 ± 0.03 eV
- CC.CCC1(F)C[SiH2]PN1: barrier 3.87 ± 0.03 eV; ΔE -0.18 ± 0.03 eV  (loss of ethane)
- CCP/N=C(/F)CC.C[SiH3]: barrier 4.32 ± 0.03 eV; ΔE 0.69 ± 0.03 eV
- CC.CCP/N=C(\F)C[SiH3]: barrier 4.37 ± 0.03 eV; ΔE 0.69 ± 0.03 eV  (loss of ethane)
- CCP/N=C(\F)CC.C[SiH3]: barrier 4.48 ± 0.03 eV; ΔE 0.61 ± 0.03 eV

* * *

# BrC#CN=C=C=NC1CS1
- N#C/C(CC=S)=N\C#CBr: barrier 1.64 ± 0.03 eV; ΔE -2.04 ± 0.03 eV
- C1=CS1.N#C/C=N\C#CBr: barrier 1.95 ± 0.04 eV; ΔE 0.53 ± 0.03 eV

* * *

# NCC1(N)CC=C1N=S
- NCC(=[NH2+])CC=C=N[S-]: barrier 0.62 ± 0.09 eV; ΔE 0.17 ± 0.09 eV  (ring opening)
- C=C/C(N=S)=C(/N)CN: barrier 1.13 ± 0.09 eV; ΔE -0.80 ± 0.09 eV  (ring opening)
- C=CC1=NSC1(N)CN: barrier 1.22 ± 0.09 eV; ΔE -1.11 ± 0.09 eV  ([1,5] shift of a group)
- NCC1(N)C=C/C1=N/S: barrier 2.49 ± 0.09 eV; ΔE -0.63 ± 0.09 eV  ([1,5] hydrogen shift)
- NCC12CC=C1NSN2: barrier 2.68 ± 0.09 eV; ΔE -0.19 ± 0.09 eV

* * *

# CCC1=C(P)C1.O=C=C=CN=O
- CC[C@]12C[C@@]1(P)[C@@]21C=NOC1=O: barrier 0.08 ± 0.09 eV; ΔE -4.10 ± 0.09 eV
- C/C=C1/C[C@]1(P)[C@@H](C=C=O)N=O: barrier 0.67 ± 0.09 eV; ΔE -2.24 ± 0.09 eV  (addition)

* * *

# C[C@]1(C#N)B[C@H](F)CC1
- CC1=C=NBC(F)CC1: barrier 0.76 ± 0.03 eV; ΔE 0.53 ± 0.03 eV  ([1,3] shift of a group)
- BC(F)C/C=C(/C)C#N: barrier 1.56 ± 0.03 eV; ΔE 0.83 ± 0.03 eV
- C=CC(F)BC(C)=C=N: barrier 3.24 ± 0.03 eV; ΔE 1.15 ± 0.03 eV
- CC12CCC(F)[B-]13[NH+]=C32: barrier 3.41 ± 0.03 eV; ΔE 1.50 ± 0.03 eV

* * *

# OCC(CF)NPO
- O.OCC(CF)N=P: barrier 2.73 ± 0.02 eV; ΔE 1.80 ± 0.02 eV  (loss of water)
- C=C(CO)NPO.F: barrier 2.94 ± 0.02 eV; ΔE 0.41 ± 0.02 eV  (loss of hydrogen fluoride)
- C=C(CF)NPO.O: barrier 3.03 ± 0.02 eV; ΔE 0.41 ± 0.02 eV  (loss of water)
- CF.OC/C=N/PO: barrier 4.73 ± 0.03 eV; ΔE 1.02 ± 0.02 eV  (loss of fluoromethane)

* * *

# C=C=CCOCC(C)(C)N
- C=C=C=C.CC(C)(N)CO: barrier 3.09 ± 0.03 eV; ΔE 1.03 ± 0.03 eV
- C=C=CCOC=C(C)C.N: barrier 3.30 ± 0.03 eV; ΔE 0.66 ± 0.03 eV  (loss of ammonia)
- C.C=C=CCOCC(C)=N: barrier 3.79 ± 0.09 eV; ΔE 0.64 ± 0.03 eV  (loss of methane)

* * *

# BC12COC(=C=N1)C2=C
- [BH2-]=C1C[O+]=C(C#N)C1=C: barrier 0.07 ± 0.09 eV; ΔE -3.51 ± 0.09 eV  (ring opening)